C=CCO with 10 partners: lowest computed barriers found (gas phase, electronic energies; relative to separate molecules)

methylenetrimethylphosphorane: C=CCOP(C)(C)(C)C, barrier 6.1 ± 0.7 kcal/mol, ΔE -22.8 ± 0.6 kcal/mol
hydroxyborane: OBCCCO, barrier 13.2 ± 0.4 kcal/mol, ΔE -35.7 ± 0.4 kcal/mol
methyl azide: CN1CC(CO)N=N1, barrier 18.2 ± 0.6 kcal/mol, ΔE -29.9 ± 0.6 kcal/mol
1,3-butadiene: OCC1CC=CCC1, barrier 22.9 ± 0.3 kcal/mol, ΔE -44.2 ± 0.3 kcal/mol
vinyl alcohol: CC(CO)CC=O, barrier 27.5 ± 0.3 kcal/mol, ΔE -35.4 ± 0.3 kcal/mol
imidazole: OC[C@H]1C[C@@H]2N=C[C@H]1N2, barrier 27.8 ± 0.6 kcal/mol, ΔE -6.8 ± 0.6 kcal/mol
hydrogen cyanide: N=CC/C=C\O, barrier 34.6 ± 0.4 kcal/mol, ΔE -17.9 ± 0.4 kcal/mol
phenol: C[C@H](CO)[C@H]1C=CC=CC1=O, barrier 35.1 ± 0.4 kcal/mol, ΔE -8.8 ± 0.5 kcal/mol
phosphine: CC(P)CO, barrier 46.0 ± 0.3 kcal/mol, ΔE -26.3 ± 0.3 kcal/mol
methanol: COC(C)CO, barrier 50.1 ± 0.2 kcal/mol, ΔE -21.5 ± 0.2 kcal/mol